Calculated reaction path (electronic energies, gas phase; from a machine-learned potential, ±0.6 kcal/mol)

CC=C=C(C)C(=N)OC → CC=C=C(C)C#N.CO (loss of methanol)

Reactant (Å):
C 2.257 -2.065 -0.234
C 0.793 -1.768 -0.396
C 0.175 -0.778 0.194
C -0.439 0.206 0.811
C -1.070 0.031 2.168
C -0.467 1.570 0.233
N -0.739 2.560 0.979
O -0.109 1.738 -1.077
C -0.900 1.043 -2.041
H 2.760 -2.035 -1.200
H 2.728 -1.343 0.426
H 2.402 -3.063 0.180
H 0.220 -2.413 -1.054
H -2.120 0.316 2.134
H -0.585 0.685 2.891
H -0.986 -1.002 2.493
H -0.695 3.415 0.426
H -0.704 -0.026 -2.027
H -0.617 1.454 -3.004
H -1.961 1.227 -1.866

Transition state (Å), 57 kcal/mol above it:
C 2.110 -2.062 -0.338
C 0.644 -1.739 -0.380
C 0.083 -0.787 0.316
C -0.478 0.156 1.040
C -1.047 -0.071 2.417
C -0.577 1.525 0.562
N -0.916 2.656 0.846
O 0.060 1.771 -1.011
C -0.707 1.266 -2.098
H 2.546 -1.969 -1.332
H 2.636 -1.393 0.337
H 2.263 -3.090 -0.007
H 0.015 -2.330 -1.037
H -2.106 0.184 2.434
H -0.545 0.571 3.139
H -0.922 -1.110 2.708
H -0.417 2.758 -0.409
H -0.459 0.220 -2.260
H -0.458 1.837 -2.991
H -1.777 1.360 -1.897

Product (Å), at +2 kcal/mol:
C 1.401 -1.863 -0.554
C -0.055 -1.646 -0.261
C -0.499 -0.776 0.603
C -0.907 0.141 1.455
C -1.177 -0.096 2.917
C -1.085 1.475 0.949
N -1.202 2.556 0.548
O 1.193 1.569 -1.340
C 0.354 1.241 -2.432
H 1.596 -1.675 -1.609
H 2.017 -1.186 0.031
H 1.685 -2.893 -0.339
H -0.782 -2.233 -0.813
H -2.211 0.144 3.157
H -0.535 0.536 3.529
H -0.988 -1.137 3.161
H 0.704 2.173 -0.775
H 0.912 0.555 -3.066
H 0.088 2.119 -3.021
H -0.562 0.746 -2.104

Changing bonds at start, saddle and product (Å; atoms numbered as listed): C6–O8 1.37, 1.71, 3.23; N7–H17 1.02, 1.35, 2.35; O8–H17 2.33, 1.25, 0.96